Ring closure (ring of 4), calculated barrier (gas phase, electronic energies; closed-shell steps only; machine-learned potential, ±0.6 kcal/mol)

barrier in kcal/mol
FC1=C=CC=CCC1 → FC1=C2C=CC2CC1: 35.5
C=C(Cl)/C(C)=C\C(C)=C(\C)F → CC1=C(Cl)CC1/C(C)=C(/C)F: 42.7
C=C(C#CCl)C(=C)ON → NOC1=C(C#CCl)CC1: 42.9
C=CC1=NC(F)CC1 → FC1CCC2=CCN21: 52.9
C#C[C@@H]1N[C@@H]1CCl → ClCC1C2[C-]=C[NH+]21: 67.3
C#C[C@@H]1N[C@H]1CC → CCC1C2[C-]=C[NH+]21: 67.8